Calculated relative energies of isomers, kcal/mol (gas phase, no zero-point energy; best shapes found; ±0.5 kcal/mol)

isomer,energy
COC/[NH+]=C/C[SiH3],0.0
COC/[NH+]=C\C[SiH3],1.5
C[NH+](C=O)CC[SiH3],1.6
COC[NH+]1CC1[SiH3],22.1
C[O+]1CNCC1[SiH3],27.6
C[OH+]CN1CC1[SiH3],50.5